Easiest reactions found, calculated (gas phase, electronic energies; products apart; closed-shell steps only)

From C=CC(OC(C)=N)C(=C)C

| product | reaction energy (kcal/mol) | barrier (kcal/mol) | kind |
|---|---|---|---|
| C=CC1OC(=C)NC1(C)C | -5 ± 1 | 58 ± 1 |  |
| C=CC(O)C(=C)C.CC#N | 10 ± 1 | 67 ± 1 |  |
| C=C1CCCC1OC(C)=N | -16 ± 1 | 69 ± 2 |  |
| C=C=N.C=CC(O)C(=C)C | 38 ± 1 | 82 ± 1 |  |

From C#CC1(CO)CCC1

| product | reaction energy (kcal/mol) | barrier (kcal/mol) | kind |
|---|---|---|---|
| C=C=C1CCC1.C=O | 22 ± 1 | 49 ± 1 | loss of formaldehyde |
| C#C/C(=C\O)CCC | -12 ± 1 | 58 ± 2 |  |
| C=C1OCC12CCC2 | -6 ± 1 | 80 ± 1 |  |
| C#CC1CCC1.C=O | 22 ± 1 | 93 ± 1 | loss of formaldehyde |